Computed reactions and their energies (gas phase, electronic energies; products apart; closed-shell steps only; from a machine-learned potential, ±0.02 eV)

{
  "reactant": "ClN1CC[SiH2]C1",
  "reactions_ev": [
    {
      "product": "C=NCC[SiH2]Cl",
      "reaction_energy": -1.93
    },
    {
      "product": "C1=NCC[SiH2]1.Cl",
      "reaction_energy": -0.48,
      "type": "loss of hydrogen chloride"
    },
    {
      "product": "C1=NC[SiH2]C1.Cl",
      "reaction_energy": -0.59,
      "type": "loss of hydrogen chloride"
    },
    {
      "product": "ClC1C[SiH2]CN1",
      "reaction_energy": -1.3
    },
    {
      "product": "ClC1NCC[SiH2]1",
      "reaction_energy": -1.2
    },
    {
      "product": "C[SiH]1CCN1Cl",
      "reaction_energy": -0.6
    }
  ]
}

{
  "reactant": "C[C@@H]1C=C(N)C[C@@]1(C)N",
  "reactions_ev": [
    {
      "product": "CC1=CC(N)=CC1C.N",
      "reaction_energy": 0.5,
      "type": "loss of ammonia"
    },
    {
      "product": "C[C@@H]1CC(=N)C[C@@]1(C)N",
      "reaction_energy": -0.11
    },
    {
      "product": "C[C@@H]1[C@H]2N[C@]1(C)C[C@H]2N",
      "reaction_energy": 0.96
    },
    {
      "product": "C=C(N)CC(N)/C=C/C",
      "reaction_energy": 0.79
    },
    {
      "product": "CC(C=C=N)C(C)(C)N",
      "reaction_energy": 1.01
    },
    {
      "product": "CC(C#CN)C(C)(C)N",
      "reaction_energy": 1.47
    }
  ]
}

{
  "reactant": "C=C(C)C(C)(C)Br",
  "reactions_ev": [
    {
      "product": "CC(C)=C(C)CBr",
      "reaction_energy": 0.05,
      "type": "[1,3] shift of a group"
    },
    {
      "product": "Br.C=C(C)C(=C)C",
      "reaction_energy": 0.81,
      "type": "loss of hydrogen bromide"
    },
    {
      "product": "CC1(C)CC1(C)Br",
      "reaction_energy": 0.39
    },
    {
      "product": "C=C(C)C(C)CBr",
      "reaction_energy": 0.12
    }
  ]
}